Isomers by computed energy, kJ/mol (gas phase, electronic energies; best shapes found)

isomer,energy
CCOC1(O)C=C(F)OC1,0
CCOC(O)(C#CF)CO,191 ± 3
CCO/C([C]F)=C(/O)CO,247 ± 3

isomer,energy
C=CCC(=O)c1ccc(OC)cc1,0
COc1ccc(C(=O)C2CC2)cc1,11 ± 2
C=C/C=C(\O)c1ccc(OC)cc1,27 ± 2

isomer,energy
CC/C(=N/OC)SF,0
CCC1(F)SN1OC,30 ± 2
CC/C(F)=[N+](\[S-])OC,47 ± 2

isomer,energy
C1=NCCCS1,0
C=CCNC=S,43 ± 2
[C-]#[N+]CCCS,84 ± 2
C=NCCC=S,104 ± 2
CC1CN1C=S,109 ± 2
C=CSCN=C,114 ± 2

isomer,energy
CCC(C)(CC)C(C)=O,0
C/C=C(\CC)C(C)(C)O,53 ± 2
CCC1(C(C)(C)O)CC1,85 ± 2

isomer,energy
CCC/C(=C/NC)CO,0
CCCC(C=N)COC,12 ± 3
CCC/C(=C/N)COC,13 ± 3

isomer,energy
CCC(=O)/C=C\C=N,0
CCC1=CC(C=N)O1,112 ± 2
CCC1=C/C(=C\N)O1,125 ± 2

isomer,energy
C/C=C\C(CBr)=N\SC,0
C=C/C=C(\CBr)NSC,14 ± 3
C=C(/C=C\CBr)NSC,22 ± 3
C=CC(Br)C(=C)NSC,30 ± 3
CSNC1(CBr)C=CC1,71 ± 3
C=CC1C(CBr)N[S+]1[CH2-],194 ± 3

isomer,energy
C/N=C/CC(=O)F,0
C=NCCC(=O)F,7 ± 2
O=C(F)CC1CN1,46 ± 2
O[C@@]1(F)C[C@H]2CN21,133 ± 2
O[C@@]1(F)C[C@H]2N[C@H]21,144 ± 2

isomer,energy
C=CCCC/C(N)=C(/C)CO,0
C=CCCC[C@@H](N)[C@@]1(C)CO1,51 ± 3
C=C1CCC[C-]([NH3+])C1(C)CO,175 ± 3